Computed reactions and their energies (gas phase, no zero-point energy; reactants and products apart; closed-shell steps only; from a machine-learned potential, ±0.6 kcal/mol)

Start: C=CC(=N)SC.O=C1CC(=S)S1

| product | reaction energy (kcal/mol) |
|---|---|
| C=C/C(=N\C(=O)CC(=S)S)SC | -14.4 |
| CSC1=CCC2(CC(=O)S2)SN1 | -22.1 |

Start: C=C(C)[C@]1(C)[C@H]2CNN[C@]21N

| product | reaction energy (kcal/mol) |
|---|---|
| CC(C)=C(C)C1CNNC1=N | -20.6 |
| C=C(C)C1(C)CCNNC1=N | -21.1 |

Start: CC1=C(Cl)C1Cl.CSOCON

| product | reaction energy (kcal/mol) |
|---|---|
| CC(CSOCON)/C(Cl)=C\Cl | -46.7 |

Start: N#CNN=C=O.OC1OCCO1

| product | reaction energy (kcal/mol) |
|---|---|
| N=C=[NH+]/N=C(/[O-])OC1OCCO1 | 11.2 |
| C1COC(OC2=NN2)O1.N=C=O | 15.2 |

Start: C=C=C(CC)/N=C/C(=C)N

| product | reaction energy (kcal/mol) |
|---|---|
| C=C/C(CC)=N\C1NC1=C | 16.8 |
| C=C=C(CC)/N=C/C(C)=N | -0.1 |

Start: N=CC#CCS.OC12N=S1O2

| product | reaction energy (kcal/mol) |
|---|---|
| N=C/C=C(\CS)OC12N=S1O2 | -29.2 |
| N=C/C(=C\CS)OC12N=S1O2 | -26.4 |

Start: CCCC(F)COC

| product | reaction energy (kcal/mol) |
|---|---|
| CC/C=C/COC.F | 14.7 |
| CCC/C=C/OC.F | 10.9 |
| C=C(F)CCC.CO | 14.5 |
| C.CCCC(F)C=O | 0.9 |

Start: CCC(=C=N)C(C)(O)Cl

| product | reaction energy (kcal/mol) |
|---|---|
| CCC(=C=N)C(C)=O.Cl | 1.5 |
| CC/C(C#N)=C(/C)O.Cl | -12.8 |
| CC/C(C#N)=C(\C)O.Cl | -13.7 |
| C=C(O)C(=C=N)CC.Cl | 16.5 |
| CC(=O)Cl.CCC#CN | 19.4 |
| CC[C@]1([C@@](C)(O)Cl)C=N1 | 16.4 |

Start: CNC(C)(C)NCN

| product | reaction energy (kcal/mol) |
|---|---|
| C=NC(C)(C)NC.N | 12.3 |
| CC(C)=NCN.CN | 12.4 |
| C=N.CNC(C)(C)N | 17.3 |
| CN=C(C)C.NCN | 11.8 |

Start: CN1C(O)=C1C(=O)F

| product | reaction energy (kcal/mol) |
|---|---|
| C/N=C(\O)C(F)=C=O | -29.1 |
| CN1C(=O)/C1=C(\O)F | -9.4 |
| C/N=C(/[C]O)C(=O)F | -3.0 |
| CN1C(=O)C1=C=O.F | 0.8 |
| C=NC(O)=C=C(O)F | -15.3 |

Start: C=C(N)[C@H](CC)[C@@H](C)ON

| product | reaction energy (kcal/mol) |
|---|---|
| C=CC(CC)C(=C)N.[NH3+][O-] | 44.6 |
| C/C(N)=C/C(C)ON.C=C | 23.6 |
| CC[C@@H](C(C)=N)[C@@H](C)ON | -4.5 |
| C=C([NH3+])[C-](CC)C(C)ON | 55.6 |

Start: CO[C@H]1C(=C(C)C)[C@@H]1F

| product | reaction energy (kcal/mol) |
|---|---|
| C=C(C)/C(=C\OC)CF | -21.6 |